[4+2] cycloaddition, calculated barrier and reaction energy (gas phase, no zero-point energy; relative to separate molecules; closed-shell steps only; from a machine-learned potential, ±0.8 kcal/mol)

(barrier, reaction energy; kcal/mol)
C=C(O)C(=C)Cl.COC#CC=S>>COC#CC1CC(O)=C(Cl)CS1  12.1  -41.0
C=C1CPC1=S.CC1=NNC1N>>C[C@@]12CC3=C(PC3)SN1N[C@H]2N  14.6  -22.3
C/C=C\N.C=NC(=O)CC>>CCC1=NC[C@@H](N)[C@@H](C)O1  21.9  -29.8
C=C(O)C(=C)Cl.COC#CC=S>>COC1=C(C=S)CC(O)=C(Cl)C1  22.3  -76.1
C#CC(Br)=C=C.NCC=O>>C=C1OC(CN)C=C=C1Br  26.6  -20.2
C#CC(Br)=C=C.NCC=O>>C=C1C(Br)=C=COC1CN  32.7  -17.3
C/C=N/C=N.N=C1NC=C1F>>C/C=N/[C@@H]1NC2=C(F)[C@H](N2)N1  39.5  27.4
C/C=N/C=N.N=C1NC=C1F>>C[C@@H]1NC2=C(F)[C@H](N2)N1C=N  42.8  25.8
CC1=CC(=O)S1.FC1=NCNC1>>C[C@@]12C=C(O[C@@]3(F)CNCN13)S2  57.5  53.8
C/N=C1/ONS1.O=C1C=COC1>>CN1[C@@H]2C=C(CO2)O[C@]12ONS2  70.2  59.2